Calculated reactions, lowest barriers found (electronic energies, gas phase; reactants and products apart)

# C1=NOCON1.C=CC1(F)[BH2-][SH+]1

| product | barrier (kcal/mol) | reaction energy (kcal/mol) |
|---|---|---|
| CC(N1C=NOCO1)C1(F)[BH2-][SH+]1 | 34.5 ± 0.8 | -22.4 ± 0.8 |
| FC1(CCN2C=NOCO2)[BH2-][SH+]1 | 38.4 ± 0.8 | -21.5 ± 0.8 |

# C#CO/C(O)=N/CC=C

| product | barrier (kcal/mol) | reaction energy (kcal/mol) |
|---|---|---|
| C#COC(=O)N1CC1C | 32.0 ± 0.6 | -6.5 ± 0.6 |
| C#COC1=NCC(C)O1 | 44.9 ± 0.6 | -13.4 ± 0.6 |
| C#COC(=O)N=C.C=C | 49.6 ± 0.7 | +14.7 ± 0.6 |
| C#COC(=O)N1CCC1 | 56.9 ± 2.1 | -13.3 ± 0.6 |